Isomers by computed energy, kcal/mol (electronic energies, gas phase; best shapes found; machine-learned potential)

| isomer | energy |
|---|---|
| O=CC(=O)NCC=S | 0 |
| O=C=C1NCC(S)O1 | 36 ± 1 |
| O=C=C(O)NCC=S | 40 ± 1 |
| O=C=C=NCC(O)S | 50 ± 1 |

---

| isomer | energy |
|---|---|
| C=N[C@@H]1C[C@H](C)N1 | 0 |
| CC1CC=[N+](C)[N-]1 | 13 ± 1 |
| C[C@H]1C[C@H]2N(C)N12 | 30 ± 1 |
| CNN1C=CC1C | 32 ± 1 |

---

| isomer | energy |
|---|---|
| CCSC1=[N+]([O-])[C@]2(F)SB[C@H]12 | 0 |
| CCS/C(N=O)=C1\BSC1F | 3 ± 2 |
| CCS/C(N=O)=C1\[BH2-][S+]=C1F | 24 ± 2 |

---

| isomer | energy |
|---|---|
| CCC1(Cl)SC(=O)C1=O | 0 |
| O=C1CCC(S)(Cl)C1=O | 1 ± 1 |
| O=C1CCC(=S)C1(O)Cl | 1 ± 1 |
| O=CC(=O)C/C=C(/S)Cl | 19 ± 1 |
| O=C=C(O)CCC(=S)Cl | 32 ± 1 |

---

| isomer | energy |
|---|---|
| C=C1SNOC12CSC2 | 0 |
| CC(SN=O)=C1CSC1 | 1 ± 1 |
| CC(=S)C1(N=O)CSC1 | 4 ± 1 |
| C=C(CS)C(=C)SN=O | 5 ± 1 |

---

| isomer | energy |
|---|---|
| C[C@H](C=O)[C@](C)(Br)C=O | 0 |
| C=C(CO)C(C)(Br)C=O | 11 ± 1 |
| C[C@@](Br)(C=O)[C@@]1(C)CO1 | 19 ± 1 |